Isomers, calculated energies in kcal/mol (gas phase, electronic energies; best shapes found; from a machine-learned potential, ±0.6 kcal/mol)

isomer,energy
COC1(F)C=NCC1,0.0
C=C(F)/C=N\COC,26.5
CON1C=C(F)CC1,46.4

isomer,energy
Oc1cc(CF)ccn1,0.0
O=c1cc(CF)cc[nH]1,0.5
O=C1CC(CF)=CC=N1,23.3
O=C1N=C[C@H]2[C@H](CF)[C@@H]12,33.7
N=C/C=C(\C=C=O)CF,45.0
N/C=C\C(C=C=O)=C/F,48.9

isomer,energy
OCc1ccnc(O)c1,0.0
O=c1cc(CO)cc[nH]1,0.0
O=C1CC(CO)=CC=N1,23.2
O=C1NCC=C2COC12,42.0

isomer,energy
CC(=O)C1(Cl)CC=CN1,0.0
CC(=O)C1CC=C(Cl)N1,4.0
C[C@]1(O)[C@H]2C=C[C@]1(Cl)N2,37.4
C[C@]12O[C@@H]3C[C@H]1N[C@@]32Cl,39.5